Loss of acetaldehyde, calculated barrier and reaction energy (gas phase, no zero-point energy; products apart; closed-shell steps only; machine-learned potential)

barrier, reaction energy in kcal/mol
C#CC(=C=O)C(C)O → C=C=C=C=O.CC=O: 47.4 ± 0.3, 19.1 ± 0.3
C[C@H](O)[C@@H]1CC1=O → CC=O.O=C1CC1: 85.6 ± 0.3, 15.5 ± 0.3
C=C[C@H](C)OC#C[C@@H](C)O → C#COC(C)C=C.CC=O: 77.2 ± 0.4, 15.1 ± 0.4
CSN=C=C(CS)C(C)O → CC=O.CSNC#CCS: 47.8 ± 0.7, 32.8 ± 0.7
CO[C@H](C)O/C(=C\F)[C@H](C)O → CC=O.COC(C)O/C=C\F: 99.3 ± 0.8, 18.2 ± 0.8
C=C(OC(C)F)/C(Br)=C\Cl → C=C=C(Br)C(F)Cl.CC=O: 66.8 ± 0.7, 29.4 ± 0.7
CSCC(C)O → CC=O.CSC: 90.2 ± 0.4, 16.2 ± 0.4
CC(=O)OCCC([SiH3])Cl → CC=O.ClC1CCO[SiH2]1: 48.2 ± 0.7, -3.0 ± 0.6
C=C(N=C=O)OCC → C=C=NC=O.CC=O: 62.4 ± 0.6, 36.8 ± 0.6
CSCC(C)O → CC=O.[CH2-][SH+]C: 67.8 ± 0.4, 73.9 ± 0.4
CC[C@H](C)O[C@H](C)S → CC=O.CCC(C)S: 75.1 ± 0.6, 8.5 ± 0.6
SN1COCCO1 → CC=O.[O-]CN=[SH+]: 97.6 ± 0.5, 44.6 ± 0.5